Isomers by computed energy, kcal/mol (electronic energies, gas phase; best shapes found; from a machine-learned potential)

N#CC1=NB(Br)CC1  0.0
C=C/C(C#N)=N\BBr  16.6 ± 0.6
N#CC1=NBC(Br)C1  33.9 ± 0.6
B/N=C(C#N)\C=C/Br  50.5 ± 0.6

N/C(Br)=C\c1cccnc1  0.0
N=C(Br)/C=C1/C=CCN=C1  22.0 ± 2.1
C=C/C=C(C#N)/C=C(\N)Br  22.8 ± 2.1
N/C(Br)=C\C1=C=NCC=C1  68.5 ± 2.1

CC1=C2CC2[SiH2]N1  0.0
CC(=N)C(C)=C=[SiH2]  21.4 ± 0.5
CC(=N)C1=C([SiH3])C1  23.5 ± 0.5
CC1=N[C@]12C[C@@H]2[SiH3]  35.5 ± 0.5
C/C(N)=C1C=C/1[SiH3]  38.5 ± 0.5

C=NC(=C)N=C  0.0
C=NC1=NCC1  0.5 ± 0.4
[CH]/N=C(/C)N=C  24.6 ± 0.4
C=C1[N-]C[N+]1=C  46.5 ± 0.4